Easiest reactions found, calculated (electronic energies, gas phase; products apart; ±0.6 kcal/mol)

Reactions of C/N=C(\PO)C(C)(S)Cl

| product | reaction energy (kcal/mol) | barrier (kcal/mol) |
|---|---|---|
| C/N=C(\PO)C(C)=S.Cl | +10.5 | 42.8 |
| C=C(S)/C(=N/C)PO.Cl | +16.6 | 45.8 |
| C/N=C1\SC1(C)Cl.OP | +28.1 | 60.8 |
| CN/C(=P/O)C(C)(S)Cl | -0.6 | 61.9 |